Loss of acetaldehyde, calculated barrier (gas phase, electronic energies; closed-shell steps only)

barrier in kJ/mol
C=COC(C)(N)C(C)=O → CC(=N)C(C)=O.CC=O: 122 ± 3
C=CO/N=C/O → CC=O.N#CO: 148 ± 2
C=CC(O)OCC → C/C=C/O.CC=O: 205 ± 1
C[Si](N)(O)C=O → CC=O.[NH2+]=[Si-]O: 261 ± 2
C=CC(=C=N)C(C)O → C=CC=C=N.CC=O: 295 ± 2
C=C[C@H](C=N)C[C@@H](C)O → C=CC(C)C=N.CC=O: 382 ± 3